Easiest reactions found, calculated (gas phase, no zero-point energy; products apart; closed-shell steps only)

reaction, barrier, reaction energy (kJ/mol)
O[C@@H]1C=C2C[C@H](SS2)S1>>C=C(/C=C/O)SSC=S  142 ± 3  +15 ± 3
O[C@@H]1C=C2C[C@H](SS2)S1>>O[C@H]1S[C@@H]1C(=S)CC=S  149 ± 3  +46 ± 3
O[C@@H]1C=C2C[C@H](SS2)S1>>C=C1CC(SC=O)SS1  344 ± 3  -72 ± 3
C=C(C)O/C=C(\C=O)NO>>C[C@@]12C[C@@H](O1)C(NO)=CO2  216 ± 3  0 ± 3
C=C(C)O/C=C(\C=O)NO>>C=C(C)OC/C(C=O)=N/O  249 ± 3  -38 ± 3
C=C(C)O/C=C(\C=O)NO>>C=C1COCC(NO)=CO1  251 ± 3  +40 ± 3
C=C(C)O/C=C(\C=O)NO>>C=C=C.O=CC(C=O)NO  252 ± 3  +121 ± 3
C=C(C)O/C=C(\C=O)NO>>C=CC.O=C=C(C=O)NO  267 ± 3  +51 ± 3
N[C@@]1(O)CC[C@@H]1O>>N.O=C1CCC1O  171 ± 2  +48 ± 2
N[C@@]1(O)CC[C@@H]1O>>NC(=O)CC[CH-][OH2+]  230 ± 2  +198 ± 2
N[C@@]1(O)CC[C@@H]1O>>CCC(O)C(N)=O  260 ± 2  -119 ± 2
N[C@@]1(O)CC[C@@H]1O>>CCC(N)(O)C=O  319 ± 2  -49 ± 2
N[C@@]1(O)CC[C@@H]1O>>N=C(O)CCCO  347 ± 2  -53 ± 2
N[C@@]1(O)CC[C@@H]1O>>CCC(O)C(=N)O  348 ± 2  -59 ± 2
C=C=CC(=C)C(C)Cl>>C=C1C=C(C(C)Cl)C1  158 ± 2  -18 ± 2
C=C=CC(=C)C(C)Cl>>C=C=CC(=C)C=C.Cl  224 ± 2  +80 ± 2
C=C=CC(=C)C(C)Cl>>C#CC.C#CC(C)Cl  313 ± 2  +175 ± 2
C=C=CC(=C)C(C)Cl>>C=C=C[C@@]1(C)C[C@@H]1Cl  315 ± 9  +43 ± 2
C=C=CC(=C)C(C)Cl>>C=C=C[C@@]1(C)C[C@H]1Cl  334 ± 9  +44 ± 2
C=C(C)CC1(CC)C=CC1>>C=C/C=C(\CC)CC(=C)C  152 ± 2  -56 ± 2
C=C(C)CC1(CC)C=CC1>>C=CC/C(=C/C)CC(=C)C  305 ± 9  -39 ± 2
C=C(C)CC1(CC)C=CC1>>C#C.C=C(C)CC(=C)CC  328 ± 9  +123 ± 2
C=C(C)CC1(CC)C=CC1>>C=C(C)C.CCC1=CC=C1  358 ± 9  +229 ± 2
C=C(C)CC1(CC)C=CC1>>C=C1C[C@@H]2CC[C@]2(CC)C1  371 ± 2  -93 ± 2
C#CC(F)C(=C)C(=S)OCO>>C#CC(F)C(=C)C(=O)S.C=O  106 ± 3  +64 ± 3
C#CC(F)C(=C)C(=S)OCO>>C#CC(F)C(C)=C=S.O=CO  258 ± 3  +27 ± 3
C#CC(F)C(=C)C(=S)OCO>>C#C[C@@H](F)[C@@H]1COCOC1=S  267 ± 3  -9 ± 3
C#CC(F)C(=C)C(=S)OCO>>OCO[C-]1[S+]=C[C@@]23C[C@]12[C@H]3F  313 ± 3  +222 ± 3
C#CC(F)C(=C)C(=S)OCO>>C#CC(=S)OCO.C=C=CF  321 ± 3  +195 ± 3